Ring opening: 15 computed examples (gas phase, electronic energies; closed-shell steps only)

reaction energy, barrier in eV
CSC1(Cl)C=NO1 | CS/C(Cl)=C\N=O | -0.06 ± 0.02 | 1.35 ± 0.02
NC1N=C(F)C#[PH]1 | N/C=N/C(F)=C=P | -1.49 ± 0.02 | 0.06 ± 0.02
CC#CC1=C(O)SC1 | C=C(C#CC)C(O)=S | -0.43 ± 0.02 | 1.14 ± 0.03
C1NNC2CN1O2 | [O-]N1CC=[NH+]NC1 | 1.14 ± 0.09 | 1.77 ± 0.02
COC1CS1 | C/[O+]=C/C[S-] | 2.12 ± 0.09 | 2.29 ± 0.09
C/C=C/OC#CN1OS1 | C/C=C/OC#CN=S=O | -3.22 ± 0.03 | 0.29 ± 0.09
CNCON1CS1 | C=[N+]([S-])OCNC | 0.07 ± 0.02 | 1.53 ± 0.02
O=CC1CS1 | C=[S+]/C=C\[O-] | 1.16 ± 0.02 | 2.20 ± 0.02
O=[N+]([O-])C1CS1 | C=[S+]C=[N+]([O-])[O-] | 1.36 ± 0.02 | 2.28 ± 0.02
NC1(C#CCO)NO1 | N/C(C#CCO)=[NH+]/[O-] | -0.27 ± 0.02 | 1.34 ± 0.02
BrOC1C=NC1 | C=N/C=C/OBr | -0.21 ± 0.02 | 1.22 ± 0.02
CN1C=CC1=O | C/N=C/C=C=O | -0.43 ± 0.02 | 0.47 ± 0.02
CC1=C(C#N)CS1 | C=C(C#N)C(C)=S | 0.12 ± 0.02 | 1.31 ± 0.02
CNN1[C@@H](C)[C@@H]1O | C[CH-]/[N+](=C\O)NC | 1.25 ± 0.02 | 2.23 ± 0.02
O=C=C=C1CNC[SiH2]C12CN2 | C=[NH+]C1=C(C#C[O-])CNC[SiH2]1 | -0.08 ± 0.03 | 1.54 ± 0.03